Calculated reaction energies (electronic energies, gas phase; reactants and products apart; machine-learned potential, ±0.03 eV)

**COC(=O)/C=C/[S+](C)OC(C)=O**

| product | reaction energy (eV) | kind |
|---|---|---|
| COC(=O)[C@H]1[O+]=C(C)O[C@@H]1SC | -0.80 |  |

**BC(=C=O)OC.C/C=N/C**

| product | reaction energy (eV) | kind |
|---|---|---|
| C=N[C@H](C)C1=[O+][BH2-][C@H]1OC | -0.56 |  |
| B/C(=C\OC(C)N=C)OC | -0.13 | addition |
| B/C(OC)=C(\O)C/C=N/C | -0.76 | addition |

**C=C1[C@@H](N)CS[C@H]1O**

| product | reaction energy (eV) | kind |
|---|---|---|
| C=C(C=O)C(N)CS | 0.33 |  |
| C=C1C=CSC1O.N | 0.49 | loss of ammonia |
| C[C@@]12O[C@@H]1SC[C@@H]2N | 0.39 |  |
| C[C@]12N[C@H]1CS[C@H]2O | 0.36 |  |
| C=C(N)C(=C)C(O)S | 0.59 |  |
| C=CC(O)SCC=N | 0.76 |  |